Calculated reactions, lowest barriers found (electronic energies, gas phase; relative to the pair in contact; ±4 kJ/mol)

product, barrier, reaction energy (kJ/mol)

**C=[N+]([O-])[O-].COC(=O)OCC=O**
COC([O-])(OCC=O)OCN=O	158	-21